Calculated reactions, lowest barriers found (gas phase, electronic energies; products apart; from a machine-learned potential)

From NCC=C=CBr
  Br.C#C/C=C\N   ΔE = 34 ± 2 kJ/mol   activation energy 202 ± 2 kJ/mol  (loss of hydrogen bromide)
  Br.C#C/C=C/N   ΔE = 45 ± 2 kJ/mol   activation energy 204 ± 2 kJ/mol  (loss of hydrogen bromide)
  C#CCBr.C=N   ΔE = 102 ± 2 kJ/mol   activation energy 218 ± 2 kJ/mol
  [NH3+]CC=C=[C-]Br   ΔE = 218 ± 2 kJ/mol   activation energy 221 ± 2 kJ/mol  ([1,5] hydrogen shift)
  C#CC(Br)CN   ΔE = -4 ± 2 kJ/mol   activation energy 225 ± 9 kJ/mol  ([1,3] shift of a group)
  N/C=C/C=C/Br   ΔE = -89 ± 2 kJ/mol   activation energy 244 ± 2 kJ/mol  ([1,3] hydrogen shift)
  [NH3+]CC#C[CH-]Br   ΔE = 222 ± 2 kJ/mol   activation energy 254 ± 2 kJ/mol  ([1,3] hydrogen shift)
  C=C=CBr.C=N   ΔE = 100 ± 2 kJ/mol   activation energy 292 ± 2 kJ/mol
  BrC1=CNCC1   ΔE = -110 ± 2 kJ/mol   activation energy 319 ± 2 kJ/mol